Computed reactant, transition state and product (electronic energies, gas phase; ±0.7 kcal/mol)

COC1(C)CN(S)CCN1 → C=C1CN(S)CCN1.CO (loss of methanol)

Reactant (Å):
C -0.225 2.429 -0.993
O -0.784 1.142 -0.853
C -0.442 0.450 0.364
C -0.903 1.227 1.584
C -1.185 -0.902 0.246
N -0.301 -2.026 -0.057
S 0.501 -2.660 1.323
C 0.619 -1.633 -1.121
C 1.547 -0.484 -0.687
N 0.961 0.166 0.480
H -0.417 2.742 -2.016
H -0.683 3.152 -0.313
H 0.857 2.425 -0.830
H -0.352 2.162 1.697
H -1.963 1.459 1.491
H -0.744 0.626 2.476
H -1.712 -1.126 1.170
H -1.911 -0.812 -0.564
H 0.005 -3.904 1.220
H -0.003 -1.311 -1.957
H 1.197 -2.499 -1.432
H 2.522 -0.874 -0.391
H 1.692 0.200 -1.530
H 1.495 0.965 0.786

Transition state (Å), 51.3 kcal/mol above it:
C -0.654 2.242 -1.573
O -1.388 1.176 -1.116
C -0.292 0.256 0.913
C -1.110 1.309 1.461
C -0.924 -1.080 0.649
N 0.001 -2.088 0.148
S 0.902 -2.877 1.380
C 0.837 -1.483 -0.890
C 1.737 -0.407 -0.308
N 0.960 0.447 0.598
H -1.262 3.027 -2.049
H -0.098 2.772 -0.758
H 0.110 1.954 -2.319
H -0.559 2.166 1.834
H -1.574 1.514 0.374
H -1.868 0.957 2.153
H -1.385 -1.436 1.568
H -1.699 -0.890 -0.096
H 0.413 -4.107 1.175
H 0.156 -1.034 -1.617
H 1.438 -2.250 -1.369
H 2.564 -0.847 0.249
H 2.138 0.226 -1.098
H 1.333 1.365 0.786

Product (Å), at 11.2 kcal/mol:
C -1.619 2.256 -1.925
O -2.374 1.454 -1.034
C -0.130 0.268 0.956
C -0.735 0.983 1.916
C -0.677 -1.047 0.466
N 0.361 -2.060 0.245
S 0.994 -2.712 1.703
C 1.389 -1.512 -0.643
C 2.018 -0.252 -0.082
N 0.974 0.726 0.230
H -1.704 3.319 -1.688
H -0.564 1.976 -1.923
H -2.024 2.092 -2.920
H -0.349 1.940 2.239
H -1.946 1.485 -0.172
H -1.630 0.608 2.389
H -1.411 -1.434 1.166
H -1.165 -0.878 -0.498
H 0.662 -3.986 1.457
H 0.898 -1.288 -1.593
H 2.150 -2.271 -0.812
H 2.606 -0.513 0.806
H 2.690 0.187 -0.818
H 1.357 1.570 0.630

Bond lengths, start to saddle to product (Å; atoms in order): O2-C3 1.44, 2.48, 3.22; C4-H15 1.09, 1.20, 2.47; O2-H15 2.64, 1.54, 0.96